[R]C(=O)C=CCO: computed barriers for 18 substituents R (electronic energies, gas phase; closed-shell steps only; lowest routes found)

R = dimethylamino: CN(C)C(=O)/C=C/CO → CN(C)C(=O)CC1CO1

barrier, reaction energy (kJ/mol)
R = cyanomethyl, 270 ± 3, 45 ± 3
R = difluoromethyl, 275 ± 3, 52 ± 3
R = trifluoromethyl, 275 ± 3, 54 ± 3
R = oxiranyl, 277 ± 2, 46 ± 2
R = bromo, 277 ± 2, 52 ± 2
R = H, 279 ± 1, 50 ± 1
R = trifluoromethoxy, 279 ± 3, 47 ± 3
R = dihydroxyboryl, 280 ± 3, 57 ± 3
R = 4-aminophenyl, 280 ± 4, 46 ± 4
R = acetoxy, 280 ± 2, 49 ± 2
R = tert-butyl, 281 ± 2, 50 ± 2
R = trimethylsilyl, 282 ± 3, 47 ± 3
R = methylthio, 283 ± 2, 51 ± 2
R = dimethylamino, 284 ± 3, 43 ± 3
R = dimethylphosphino, 284 ± 3, 48 ± 3
R = fluoromethyl, 286 ± 2, 47 ± 2
R = 2-hydroxyethyl, 291 ± 2, 59 ± 2
R = hydroxymethyl, 297 ± 1, 52 ± 1